Isomers, calculated energies in kcal/mol (electronic energies, gas phase; best shapes found; from a machine-learned potential)

C/C(N)=C\N(C=O)CCl < C=C(N)C(C=O)NCCl < C=C(N)[C@@H]1[C@H](O)N1CCl
0, 15 ± 1, 29 ± 1

CCC(N)(Br)C(C)=O < C=C(O)C(N)(Br)CC < C=C(O)[C@@H](N)[C@H](C)Br < CC[C@@]1(N)C[C@@]1(O)Br
0, 12 ± 1, 17 ± 1, 29 ± 1

CSC(=O)CCOCO < O=C(CS)CCOCO < OCOCCC1(O)CS1 < OCOCCC(=S)CO
0, 6 ± 1, 15 ± 1, 19 ± 1

CCSC1=C(Cl)CNC1 < CCS/C(C=N)=C(/C)Cl < C=C(Cl)/C(=N\C)SCC < C=C(Cl)/C(=N/C)SCC < C=C(Cl)C1(SCC)CN1 < C=C(Cl)/C(=[NH+]/[CH2-])SCC < C=C(Cl)/C(=[NH+]\[CH2-])SCC < CCS[C@@]12N[C@@H]1[C@]2(C)Cl
0, 3 ± 1, 9 ± 1, 10 ± 1, 23 ± 1, 30 ± 1, 35 ± 1, 39 ± 1

CN[C@@]1(S)CC[C@@H](C)C1 ≈ CCC1(NC)CCCS1 < C=CCC(S)(CC)NC
0, 0, 18 ± 1

C=C1N=C=C(OC)C(=N)C1[SiH3] < COC1=C=[N+]=C(C)C([SiH2-])C1=N < C=C1N=C=C(OC)C(=[NH2+])C1[SiH2-]
0, 17 ± 2, 18 ± 2